Isomers by computed energy, kJ/mol (gas phase, no zero-point energy; best shapes found; machine-learned potential)

isomer,energy
COC(=O)C(O)/C=C\C(F)F,0
COC(=O)[C@H]1O[C@@H]1CC(F)F,34 ± 3
CO/C(O)=C(O)/C=C\C(F)F,94 ± 3

isomer,energy
CC1=CC(=S)OCN1,0
C=N/C(C)=C\C(=O)S,48 ± 2
C/C(C=C=S)=N/CO,112 ± 2
CC1=C=C(S)OCN1,227 ± 2

isomer,energy
N=C1C=NC(O)=[N+]1[O-],0
C=NC(O)(C#N)N=O,86 ± 3
N=C=C/N=C(/O)N=O,137 ± 9
N=C1C=NC1(O)N=O,140 ± 3

isomer,energy
C=C(C)/C([SiH3])=N/O,0
C=C(C)C([SiH3])N=O,80 ± 2
CC1=C([SiH3])N(O)C1,96 ± 2